Isomers, calculated energies in kcal/mol (electronic energies, gas phase; best shapes found)

| isomer | energy |
|---|---|
| CCC1SB1/N=N/C | 0 |
| C/C=C(\S)B/N=N/C | 9 ± 1 |
| CCC(=S)B/N=N/C | 11 ± 1 |
| C/C=C(/[S-])B/N=[NH+]/C | 43 ± 2 |

| isomer | energy |
|---|---|
| CCOCC1=C(C)CCC1 | 0 |
| C[C@H]1C[C@@H](C)C2(CC2)CO1 | 2 ± 1 |
| C=CC(COCC)=C(C)C | 18 ± 1 |
| C=C(C)C1(COCC)CC1 | 24 ± 1 |

| isomer | energy |
|---|---|
| C=C1CB(O)OC1=N | 0 |
| C=CCB(O)N=C=O | 1 ± 1 |
| C=CCB(O)OC#N | 20 ± 1 |

| isomer | energy |
|---|---|
| Cc1oc(C=O)c(O)c1Br | 0 |
| CC1=C(Br)C(=O)/C(=C\O)O1 | 3 ± 1 |
| C=c1o/c(=C/O)c(O)c1Br | 22 ± 1 |
| CC(=O)/C(Br)=C1/O/C1=C\O | 61 ± 1 |

| isomer | energy |
|---|---|
| C#CC(C)(O)COC | 0 |
| C=C1OC1(C)COC | 2 ± 1 |
| COCC1(C)C=C1O | 18 ± 1 |

| isomer | energy |
|---|---|
| NCC(Cl)C(=O)Cl | 0 |
| O[C@]1(Cl)NC[C@@H]1Cl | 17 ± 1 |
| NC/C(Cl)=C(\O)Cl | 18 ± 1 |
| O[C@]1(Cl)NC[C@H]1Cl | 18 ± 1 |